Isomers, calculated energies in kcal/mol (gas phase, electronic energies; best shapes found)

C=C([O-])CC(=O)O  0.0
O=C1CC([O-])CO1  16.4 ± 0.3
O=C([O-])CC1CO1  16.6 ± 0.3
O=C(O)/C=C/C[O-]  29.3 ± 0.3
[O-]/C(O)=C\C1CO1  38.0 ± 0.3
O=C1C[CH-]OCO1  60.5 ± 0.3

O=CSN(O)C(=O)O  0.0
O=COC(=O)N(O)S  11.1 ± 0.6
O=C(O)N1OC(O)S1  19.2 ± 0.6
O=C([O-])N(O)/[S+]=C\O  30.4 ± 0.6

N=C(P)C(S)(Br)C=O  0.0
O=C[C@]1(S)N[C@]1(P)Br  14.4 ± 0.6
[O-]/C=C(S)/[NH+]=C(\P)Br  22.0 ± 0.6

N#CC1CC=CC1  0.0
C=CC1=CCC=N1  14.6 ± 0.5
C1=NC2=CCC2C1  43.0 ± 0.5
C1=CC2CCN=C12  44.9 ± 0.5
C1C[C@]23C[C@H]2C3=N1  81.6 ± 0.5

C[SiH]1CC(=O)P1C  0.0
C[SiH]1C(=O)CP1C  7.8 ± 0.5
C=P[SiH](C)C(=C)O  25.2 ± 0.5
C[Si]1=P2(C)CC12O  35.7 ± 0.5

C=C(C=S)CCC=O  0.0
C=C(C=S)C/C=C/O  8.9 ± 0.6
C=C1CC(CO)C1=S  12.0 ± 0.6
CC(=C=S)C/C=C/O  12.3 ± 0.6
C[C@]12C[C@H](CO1)C2=S  14.1 ± 0.6
C=C1CC(CO)=C1S  18.9 ± 0.6
OC[C@H]1C(=S)[C@@H]2C[C@H]12  21.6 ± 0.6